Hydrogen transfer between molecules, calculated reaction energy (gas phase, no zero-point energy; relative to the pair in contact; products in contact; machine-learned potential)

(reaction energy; kcal/mol)
NCCS(=O)(=O)Cl.[N-]=[N+]=[N-] → NCC=S(=O)([O-])Cl.[N-]=[N+]=N: 11.0 ± 0.7
O=N[O-].O=S(=O)(Cl)CS → O=NO.O=S([O-])(Cl)=CS: -1.2 ± 0.6
CC(C)CS(=O)(=O)Cl.[C-]#N → C#N.CC(C)C=S(=O)([O-])Cl: 1.0 ± 0.7
C=C[O-].CS(=O)(=O)Cl → C=CO.C=S(=O)([O-])Cl: -4.5 ± 0.6
O=S(=O)(Cl)CC1CCC1.[N-]=[N+]=[N-] → O=S([O-])(Cl)=CC1CCC1.[N-]=[N+]=N: 10.5 ± 0.8
C=C[O-].CSCS(=O)(=O)Cl → CC=O.CSC=S(=O)([O-])Cl: -13.4 ± 0.7
CS(=O)(=O)Cl.[Cl-] → C=S(=O)([O-])Cl.Cl: 19.5 ± 0.4
CC(=O)[O-].CSCS(=O)(=O)Cl → CC(=O)O.CSC=S(=O)([O-])Cl: 1.8 ± 0.8
CC(=O)[O-].O=S(=O)(Cl)Cc1ccc(Cl)cc1 → CC(=O)O.O=S([O-])(Cl)=Cc1ccc(Cl)cc1: -1.5 ± 1.1
C=C[O-].CC(=O)CCS(=O)(=O)Cl → C/C([O-])=C/CS(=O)(=O)Cl.C=CO: 1.5 ± 0.9
CC(=O)[O-].O=S(=O)(Cl)Cc1ccncc1 → CC(=O)O.O=S([O-])(Cl)=Cc1ccncc1: -4.2 ± 1.1
CP(C)CS(=O)(=O)Cl.C[S-] → CP(C)C=S(=O)([O-])Cl.CS: -1.9 ± 0.7
CC(=O)OCS(=O)(=O)Cl.[C-]#N → C#N.C=C([O-])OCS(=O)(=O)Cl: 5.9 ± 0.8